Isomers by computed energy, kcal/mol (electronic energies, gas phase; best shapes found; from a machine-learned potential, ±0.7 kcal/mol)

isomer,energy
CC[C@H]1CCC(=O)[C@]1(C)N,0.0
C=CC(=O)C(C)(N)CCC,19.9
CCC[C@]1(C)N[C@H](C)C1=O,23.0
C=C[C@]1(O)N[C@@]1(C)CCC,39.9

isomer,energy
O=CC(Cl)CBr,0.0
Cl[C@@H]1C[C@@H](Br)O1,13.8
Cl[C@@H]1OC[C@H]1Br,17.0
Cl[C@H]1CO[C@@H]1Br,17.6
Cl[C-]1C[OH+]C1Br,101.0

isomer,energy
CN(C=O)C(Cl)CC(=O)O,0.0
CC(=O)OC(Cl)N(C)C=O,6.0
C[C@]1(O)CN(C=O)[C@H](Cl)O1,11.0
C=C(O)OC(Cl)N(C)C=O,32.2
CN1COCC(=O)OC1Cl,32.6
C=C(O)OC(Cl)O/C=N/C,49.7

isomer,energy
S=C[C@]12CO[C@H](CCS1)C2,0.0
CC1=CCC(C=S)(CO)S1,2.3
C=C1CSC(C=S)(CO)C1,8.1
OC[C@]1(C=S)C[C@H]2C[C@H]2S1,14.7
C1[C@@H]2C[C@@]3(COSC3)S[C@H]12,18.1
O/C=C(/C=S)C[C@H]1C[C@H]1S,21.9
S[C@H]1OC[C@@]12C[C@H]1C[C@H]1S2,26.6

isomer,energy
C=C(C)C(C)(F)C(C)=O,0.0
C=C(C=O)C(C)(F)CC,6.2
C=C1CO[C@H](C)[C@@]1(C)F,7.5
C=COC/C(C)=C(/C)F,23.7

isomer,energy
CO[C@H]1CC[C@H](CN)[C@H]1C,0.0
C=C[C@H](CN)[C@@H](C)COC,19.8
COC[C@@H]1C[C@@H](C)[C@@H]1CN,19.9